Computed reactions and their energies (gas phase, electronic energies; products apart; from a machine-learned potential)

reactant: C=[C:1](C#[C:2]C)[CH:3](C)[OH:4]
product: C=[C:1]=C=[CH:2]C.C[CH:3]=[O:4]
bonds: broken C1-C3, O4-H5; formed C2-H5
reaction energy: 111 ± 1 kJ/mol

reactant: C=[C:1](C#[C:2]C)[CH:3](O)[CH3:4]
product: C=[C:1]=C=[CH:2]C.O[CH:3]=[CH2:4]
bonds: broken C1-C3, C4-H5; formed C2-H5
reaction energy: 150 ± 1 kJ/mol

reactant: CC#C[C:2](C(C)[OH:3])=[CH2:1]
product: CC#C[C@@:2]1([CH3:1])[C@H](C)[O:3]1
bonds: broken O3-H4; formed C1-H4, C2-O3
reaction energy: 47 ± 1 kJ/mol

reactant: CC#C[C:2](C(O)[CH3:3])=[CH2:1]
product: CC#C[C@:2]1([CH3:1])[C@@H](O)[CH2:3]1
bonds: broken C3-H4; formed C1-H4, C2-C3
reaction energy: 43 ± 1 kJ/mol

reactant: CC(C(C#[C:2]C)=[CH2:1])[OH:3]
product: CC1C([CH3:1])=C=[C:2](C)[O:3]1
bonds: broken O3-H4; formed C1-H4, C2-O3
reaction energy: 83 ± 1 kJ/mol

reactant: OC1(O)C(F)=[N:3][N:2]=C=[CH:1]1
product: OC1(O)C(F)=[N:3][CH:1]1C#[N:2]
bonds: broken N2-N3; formed C1-N3
reaction energy: -233 ± 3 kJ/mol

reactant: O[C:2]1([OH:1])C(F)=N[N:4]=C=[CH:3]1
product: O[C:2](/C(F)=N\[NH:4]C#[CH:3])=[O:1]
bonds: broken O1-H5, C2-C3; formed N4-H5
reaction energy: -110 ± 3 kJ/mol

reactant: O[C:1]1(O)C(F)=NN=C=[CH:2]1
product: O[C:1](O)=C(F)/N=N\C#[CH:2]
bonds: broken C1-C2
reaction energy: 30 ± 3 kJ/mol

reactant: FC1=NN=C=C[C:2]1([OH:1])[OH:3]
product: FC1=NN=C=C[C:2]1=[O:3].[OH2:1]
bonds: broken O1-C2, O3-H4; formed O1-H4
reaction energy: 31 ± 3 kJ/mol

reactant: OC1(O)C=[C:1]=NN=[C:2]1F
product: OC1(O)C=[C:1]2N=N[C:2]12F
bonds: formed C1-C2
reaction energy: 141 ± 3 kJ/mol